Loss of hydrogen, calculated barrier (gas phase, electronic energies; closed-shell steps only)

(barrier; kcal/mol)
CCC(CS)SBN>>CCC1CSB(N)S1.[H][H]  40.9 ± 0.6
[BH3-]/[NH+]=C/CCc1ccccc1>>BN=CCCc1ccccc1.[H][H]  48.2 ± 0.8
C/C(=C/N)C[SiH](C)C>>CC1=CN[Si](C)(C)C1.[H][H]  51.1 ± 0.6
CC/C(C)=C(/S)CCF>>C=C(CC)C(=S)CCF.[H][H]  56.6 ± 0.6
N=C=C(Cl)CO>>N#C/C(Cl)=C/O.[H][H]  65.0 ± 0.4
O=C/C=N\O>>O=C=CN=O.[H][H]  66.6 ± 0.3
NC1(Cl)CN=CN1>>NC1(Cl)C=NC=N1.[H][H]  82.8 ± 0.5
NOC(O)C(=O)F>>NOC(=O)C(=O)F.[H][H]  92.0 ± 0.5
C=NO>>[C-]#[N+]O.[H][H]  94.0 ± 0.3
OC1NCOCN1>>O=C1NCOCN1.[H][H]  95.2 ± 0.5